Computed reactant, transition state and product (gas phase, electronic energies; ±3 kJ/mol)

C=C(F)OC(C)(C)C=O → CC(C)=COCC(=O)F ([3,3] sigmatropic shift)

18
reactant, positions in Å
C -0.8 -2.3 -1.6
C -0.0 -1.3 -1.2
F 1.3 -1.5 -1.1
O -0.3 -0.0 -1.0
C 0.1 0.6 0.2
C -0.2 -0.3 1.4
C -0.6 1.9 0.3
C 1.6 0.9 0.1
O 2.3 1.0 1.0
H -0.5 -3.2 -1.8
H -1.9 -2.0 -1.7
H 0.2 0.2 2.3
H -1.3 -0.4 1.5
H 0.3 -1.2 1.4
H -0.4 2.5 -0.6
H -0.3 2.5 1.2
H -1.7 1.8 0.3
H 2.0 1.1 -0.9

18
transition state, 141 kJ/mol above the reactant
C 0.4 -2.4 -0.8
C 0.1 -1.3 -1.5
F 0.8 -1.1 -2.6
O -0.8 -0.5 -1.2
C -0.0 0.8 0.5
C -1.0 0.2 1.5
C -0.4 2.2 -0.1
C 1.2 0.3 0.2
O 1.6 -0.9 0.6
H 1.2 -3.1 -1.1
H -0.2 -2.7 0.1
H -0.9 0.8 2.4
H -2.0 0.2 1.1
H -0.6 -0.8 1.7
H 0.4 2.5 -0.7
H -0.5 2.9 0.7
H -1.3 2.1 -0.6
H 1.9 0.9 -0.4

18
product, -38 kJ/mol relative to the reactant
C -0.1 -2.0 -1.2
C 0.6 -1.7 -2.5
F 1.8 -1.3 -2.4
O 0.1 -1.8 -3.6
C -0.1 0.9 0.8
C -0.1 0.3 2.2
C -0.3 2.3 0.7
C 0.1 0.1 -0.2
O 0.3 -1.3 -0.1
H 0.1 -3.0 -1.0
H -1.2 -1.9 -1.4
H 0.7 0.8 2.8
H -1.1 0.5 2.7
H 0.1 -0.8 2.2
H -0.3 2.7 -0.4
H 0.5 2.9 1.2
H -1.2 2.7 1.1
H 0.1 0.5 -1.2

Changing bonds at start, saddle and product (Å; atoms numbered as listed): O4–C5 1.45, 2.24, 5.20; C1–O9 5.23, 2.41, 1.40